Lowest calculated barriers found (electronic energies, gas phase; products apart; closed-shell steps only)

reactant: C=C(O)ON(C)CCC
product: CC(=O)O.CC/C=N/C
reaction energy: -46.3 ± 0.6 kcal/mol
barrier: 24.6 ± 0.7 kcal/mol

reactant: C=C(O)ON(C)CCC
product: C=NCCC.CC(=O)O
reaction energy: -42.9 ± 0.6 kcal/mol
barrier: 27.8 ± 0.7 kcal/mol

reactant: C=C(O)ON(C)CCC
product: C=C=O.CCCN(C)O
reaction energy: 15.5 ± 0.6 kcal/mol
barrier: 58.3 ± 0.6 kcal/mol

reactant: N[Si@]12NCC[C@H]1CCCS2
product: N[Si@@H]1NCC[C@H]1CCC=S
reaction energy: 42.5 ± 0.7 kcal/mol
barrier: 69.5 ± 0.7 kcal/mol

reactant: N[Si@]12NCC[C@H]1CCCS2
product: C=CC[C@@H]1CCN[Si@]1(N)S
reaction energy: 15.1 ± 0.7 kcal/mol
barrier: 70.1 ± 0.7 kcal/mol

reactant: N[Si@]12NCC[C@H]1CCCS2
product: N=CC[C@H]1CCCS[Si@H]1N
reaction energy: 33.5 ± 0.7 kcal/mol
barrier: 76.2 ± 0.7 kcal/mol

reactant: N[Si@]12NCC[C@H]1CCCS2
product: [S-][Si@@]12NCC[C@H]1CCC[NH2+]2
reaction energy: 18.2 ± 0.7 kcal/mol
barrier: 77.3 ± 0.7 kcal/mol

reactant: N[Si@]12NCC[C@H]1CCCS2
product: N[Si@]12[NH2+]C[CH-][C@H]1CCCS2
reaction energy: 71.2 ± 0.7 kcal/mol
barrier: 79.8 ± 0.7 kcal/mol

reactant: N[Si@]12NCC[C@H]1CCCS2
product: N=[Si]1NCCCCCCS1
reaction energy: 46.6 ± 0.7 kcal/mol
barrier: 80.5 ± 0.7 kcal/mol

reactant: N[Si@]12NCC[C@H]1CCCS2
product: N/[Si]1=N/CCCCCCS1
reaction energy: 39.4 ± 0.7 kcal/mol
barrier: 92.0 ± 0.7 kcal/mol

reactant: N[Si@]12NCC[C@H]1CCCS2
product: C=N[Si@]1(N)SCCC[C@@H]1C
reaction energy: 15.8 ± 0.7 kcal/mol
barrier: 112.0 ± 0.7 kcal/mol

reactant: C=CCC1=CC1C(=C)C
product: C=C1CCCCC2=CC12
reaction energy: -17.6 ± 0.4 kcal/mol
barrier: 46.9 ± 0.4 kcal/mol

reactant: C=CCC1=CC1C(=C)C
product: C=C(C)C1=C[C@]12C[C@H]2C
reaction energy: 10.3 ± 0.4 kcal/mol
barrier: 60.3 ± 0.4 kcal/mol

reactant: C=CCC1=CC1C(=C)C
product: C=C(C)[C@H]1[C@@H]2C[C@H]3C[C@]321
reaction energy: 19.1 ± 0.4 kcal/mol
barrier: 65.0 ± 2.0 kcal/mol

reactant: OCOCOCO
product: C=O.C=O.C=O.O
reaction energy: 45.0 ± 0.3 kcal/mol
barrier: 48.3 ± 0.3 kcal/mol

reactant: OCOCOCO
product: C=O.OCOCO
reaction energy: 16.3 ± 0.3 kcal/mol
barrier: 48.8 ± 0.3 kcal/mol

reactant: OCOCOCO
product: O=COCOCO.[H][H]
reaction energy: 12.7 ± 0.3 kcal/mol
barrier: 80.4 ± 0.3 kcal/mol

reactant: OCOCOCO
product: CO.O=COCO
reaction energy: -4.4 ± 0.3 kcal/mol
barrier: 93.8 ± 2.0 kcal/mol

reactant: OCOCOCO
product: O.OC1COCO1
reaction energy: -3.0 ± 0.3 kcal/mol
barrier: 94.8 ± 0.3 kcal/mol

reactant: C=C(ON)/C(F)=N\C#CF
product: NOC1=C(F)N=C=C(F)C1
reaction energy: -0.3 ± 0.7 kcal/mol
barrier: 30.1 ± 0.7 kcal/mol

reactant: C[C@@]1(O)C[C@@H](CSCF)C1
product: CC1=CC(CSCF)C1.O
reaction energy: 17.0 ± 0.7 kcal/mol
barrier: 72.9 ± 0.7 kcal/mol

reactant: C[C@@]1(O)C[C@@H](CSCF)C1
product: C=C1CC(CSCF)C1.O
reaction energy: 17.4 ± 0.7 kcal/mol
barrier: 72.9 ± 0.7 kcal/mol

reactant: C[C@@]1(O)C[C@@H](CSCF)C1
product: CC(=O)CC(C)CSCF
reaction energy: -16.8 ± 0.7 kcal/mol
barrier: 74.8 ± 0.7 kcal/mol

reactant: C[C@@]1(O)C[C@@H](CSCF)C1
product: C=C1CC(C)(O)C1.FCS
reaction energy: 23.8 ± 0.7 kcal/mol
barrier: 78.1 ± 0.7 kcal/mol